Substituent effects on [R]C=N with 1-methoxybutadiene ([4+2] cycloaddition), calculated (gas phase, electronic energies; relative to separate molecules; lowest routes found; ±3 kJ/mol)

R = isopropyl: C=C/C=C/OC.CC(C)C=N → CO[C@H]1C=CC[C@@H](C(C)C)N1

| R | barrier (kJ/mol) | reaction energy (kJ/mol) |
|---|---|---|
| oxiranyl | 92 | -131 |
| fluoromethyl | 88 | -151 |
| fluoro | 102 | -130 |
| ethyl | 94 | -138 |
| isopropyl | 112 | -130 |